Calculated reactions, lowest barriers found (electronic energies, gas phase; relative to separate molecules; products apart, ions in contact; machine-learned potential)

Start: C1=CCC=C1.O=C1C=CC(=O)C(C(F)(F)F)=C1
- O=C1C(C(F)(F)F)=CC(=O)[C@@H]2[C@H]1[C@@H]1C=C[C@H]2C1: barrier 8.0 ± 1.2 kcal/mol   ΔE = -25.4 ± 1.2 kcal/mol  ([4+2] cycloaddition)
- O=C1C=C(C(F)(F)F)C(=O)C(C2C=CC=C2)C1: barrier 26.7 ± 1.2 kcal/mol   ΔE = -20.5 ± 1.2 kcal/mol  (addition)
- O=C1CC(C2C=CC=C2)C(=O)C=C1C(F)(F)F: barrier 26.8 ± 1.2 kcal/mol   ΔE = -20.5 ± 1.2 kcal/mol  (addition)
- O=C1C=CC(=O)C(C2C=CC=C2)(C(F)(F)F)C1: barrier 28.1 ± 1.2 kcal/mol   ΔE = -21.8 ± 1.2 kcal/mol  (addition)
- O=C1C=CC(OC2C=CC=C2)C(C(F)(F)F)=C1: barrier 46.1 ± 1.2 kcal/mol   ΔE = 2.9 ± 1.2 kcal/mol  (addition)
- O=C1C=CC(O)=CC1(C1=CCC=C1)C(F)(F)F: barrier 82.4 ± 1.2 kcal/mol   ΔE = -15.2 ± 1.2 kcal/mol  (addition)

---

Start: C1=CCC=C1.O=C1C=CC(=O)C=C1
- O=C1C=CC(=O)[C@@H]2[C@H]1[C@@H]1C=C[C@H]2C1: barrier 9.7 ± 0.5 kcal/mol   ΔE = -24.9 ± 0.5 kcal/mol  ([4+2] cycloaddition)
- O=C1C=CC(=O)C(C2C=CC=C2)C1: barrier 28.2 ± 0.5 kcal/mol   ΔE = -19.2 ± 0.5 kcal/mol  (addition)

---

Start: C1=CCC=C1.O=C1C=CC(=O)C(CF)=C1
- O=C1C(CF)=CC(=O)[C@@H]2[C@H]1[C@@H]1C=C[C@H]2C1: barrier 8.9 ± 1.1 kcal/mol   ΔE = -25.3 ± 1.1 kcal/mol  ([4+2] cycloaddition)
- O=C1C=CC(=O)[C@@]2(CF)[C@H]3C=C[C@H](C3)[C@@H]12: barrier 11.3 ± 1.1 kcal/mol   ΔE = -24.1 ± 1.1 kcal/mol  ([4+2] cycloaddition)
- O=C1C=CC(=O)C(C2CC=CC2)/C1=C\F: barrier 28.3 ± 1.1 kcal/mol   ΔE = -16.6 ± 1.1 kcal/mol  (addition)
- O=C1C=CC(=O)[C@H](C2C=CC=C2)[C@H]1CF: barrier 30.1 ± 1.1 kcal/mol   ΔE = -17.1 ± 1.1 kcal/mol  (addition)
- O=C1C=CC2=C[C@]1(CF)[C@H]1CC=C[C@H]1O2: barrier 53.0 ± 1.1 kcal/mol   ΔE = 35.1 ± 1.1 kcal/mol  ([4+2] cycloaddition)

---

Start: C1=CCC=C1.O=C1C=CC(=O)C(CCO)=C1
- O=C1C(CCO)=CC(=O)[C@@H]2[C@H]1[C@@H]1C=C[C@H]2C1: barrier 10.9 ± 0.6 kcal/mol   ΔE = -26.0 ± 0.6 kcal/mol  ([4+2] cycloaddition)

---

Start: C1=CCC=C1.O=C1C=CC(=O)C(c2ccco2)=C1
- O=C1C=CC(=O)[C@H]2C1=C1OC=C[C@H]1[C@@H]1C=CC[C@H]21: barrier 15.4 ± 0.7 kcal/mol   ΔE = -23.9 ± 0.7 kcal/mol  ([4+2] cycloaddition)

---

Start: C=[N+]=[N-].COc1ccc(C2=CC(=O)C=CC2=O)cc1
- COc1ccc([C@]23CN=N[C@H]2C(=O)C=CC3=O)cc1: barrier 12.3 ± 1.3 kcal/mol   ΔE = -26.4 ± 1.4 kcal/mol  ([3+2] cycloaddition)

---

Start: C=[N+]=[N-].O=C1C=CC(=O)C(O)=C1
- O=C1C(O)=CC(=O)[C@H]2CN=N[C@@H]12: barrier 6.1 ± 0.8 kcal/mol   ΔE = -30.3 ± 0.8 kcal/mol  ([3+2] cycloaddition)
- O=C1C(O)=CC(=O)[C@H]2N=NC[C@@H]12: barrier 9.0 ± 0.8 kcal/mol   ΔE = -29.8 ± 0.8 kcal/mol  ([3+2] cycloaddition)
- O=C1C=CC(=O)[C@]2(O)N=NC[C@H]12: barrier 11.6 ± 0.8 kcal/mol   ΔE = -24.5 ± 0.8 kcal/mol  ([3+2] cycloaddition)
- O=C1C=CC2(C=C1O)CN=NO2: barrier 16.2 ± 0.8 kcal/mol   ΔE = -3.7 ± 0.8 kcal/mol  ([3+2] cycloaddition)
- O=C1C=CC2(C=C1O)N=NCO2: barrier 16.4 ± 0.9 kcal/mol   ΔE = -15.6 ± 0.8 kcal/mol  ([3+2] cycloaddition)
- O=C1C=CC2(N=NCO2)C(O)=C1: barrier 18.2 ± 0.9 kcal/mol   ΔE = -13.8 ± 0.8 kcal/mol  ([3+2] cycloaddition)

---

Start: C=[N+]=[N-].O=C1C=CC(=O)C=C1
- O=C1C=CC(=O)[C@H]2CN=N[C@@H]12: barrier 8.7 ± 0.8 kcal/mol   ΔE = -29.2 ± 0.8 kcal/mol  ([3+2] cycloaddition)
- O=C1C=CC2(C=C1)N=NCO2: barrier 16.2 ± 0.8 kcal/mol   ΔE = -16.9 ± 0.8 kcal/mol  ([3+2] cycloaddition)
- N#N.O=C1C=CC2(C=C1)CO2: barrier 19.9 ± 0.8 kcal/mol   ΔE = -47.6 ± 0.8 kcal/mol
- N#[N+]COc1ccc([O-])cc1: barrier 28.0 ± 2.2 kcal/mol   ΔE = 8.5 ± 2.1 kcal/mol  (addition)
- C=NN1[C@H]2C(=O)C=CC(=O)[C@H]21: barrier 30.0 ± 0.8 kcal/mol   ΔE = -1.0 ± 0.8 kcal/mol  ([2+1] cycloaddition)
- C#[N+][N-]C1CC(=O)C=CC1=O: barrier 39.2 ± 0.8 kcal/mol   ΔE = 11.3 ± 0.8 kcal/mol  (addition)
- C#[N+][N-]C1(O)C=CC(=O)C=C1: barrier 39.4 ± 0.8 kcal/mol   ΔE = 18.1 ± 0.8 kcal/mol  (addition)

---

Start: C=[N+]=[N-].O=C1C=CC(=O)C(OC(F)(F)F)=C1
- O=C1C(OC(F)(F)F)=CC(=O)[C@H]2N=NC[C@@H]12: barrier 8.2 ± 1.1 kcal/mol   ΔE = -29.1 ± 1.1 kcal/mol  ([3+2] cycloaddition)
- O=C1C(OC(F)(F)F)=CC(=O)[C@H]2CN=N[C@@H]12: barrier 9.9 ± 1.1 kcal/mol   ΔE = -29.3 ± 1.1 kcal/mol  ([3+2] cycloaddition)
- O=C1C=CC(=O)[C@]2(OC(F)(F)F)N=NC[C@H]12: barrier 9.9 ± 1.1 kcal/mol   ΔE = -26.9 ± 1.1 kcal/mol  ([3+2] cycloaddition)
- O=C1C=CC2(C=C1OC(F)(F)F)N=NCO2: barrier 16.0 ± 1.1 kcal/mol   ΔE = -16.4 ± 1.1 kcal/mol  ([3+2] cycloaddition)

---

Start: CNC.O=C1C=CC(=O)C(S)=C1
- C[NH+](C)C1C=C([O-])C(S)=CC1=O: barrier 10.9 ± 0.9 kcal/mol   ΔE = 10.5 ± 0.9 kcal/mol  (addition)
- CN(C)C1(O)C=CC(=O)C(S)=C1: barrier 28.3 ± 0.9 kcal/mol   ΔE = -7.1 ± 0.8 kcal/mol  (addition)
- C=[NH+]C.[O-]c1ccc(O)cc1S: barrier 36.0 ± 2.2 kcal/mol   ΔE = 27.2 ± 2.2 kcal/mol  (hydrogen transfer between molecules)

---

Start: CNC.NCC1=CC(=O)C=CC1=O
- CN(C)C1CC(=O)C=C(CN)C1=O: barrier 36.8 ± 0.9 kcal/mol   ΔE = -14.9 ± 0.9 kcal/mol  (addition)

---

Start: CNC.N#CC1=CC(=O)C=CC1=O
- CN(C)C1(C#N)CC(=O)C=CC1=O: barrier 37.0 ± 0.9 kcal/mol   ΔE = -15.4 ± 0.9 kcal/mol  (addition)